Computed reactions and their energies (electronic energies, gas phase; products apart; closed-shell steps only; ±3 kJ/mol)

C[NH:1][C:2]1([CH3:3])CCCC(=S)OC1 → C[NH2:1].S=C1CCC[C:2](=[CH2:3])CO1 (loss of methylamine): broken N1–C2, C3–H4; formed N1–H4; reaction energy +88 kJ/mol

CNC1(C)CC[CH2:1][C:2](=S)[O:3]C1 → CNC(C)(CC[CH:1]=[C:2]=S)C[OH:3] (rearrangement): broken C1–H4, C2–O3; formed O3–H4; reaction energy +113 kJ/mol

C[NH:1][C:2]1([CH3:3])CCCC(=S)OC1 → C/[N:1]=[C:2]1\CCCC(=S)OC1.[CH4:3] (loss of methane): broken N1–H4, C2–C3; formed C3–H4; reaction energy +66 kJ/mol